[4+2] cycloaddition: 12 computed examples (gas phase, electronic energies; relative to separate molecules; ±0.8 kcal/mol)

(barrier, reaction energy; kcal/mol)
CCC1(O)N=N1.Cc1ccoc1C → CC[C@]1(O)N2[C@@H]3C=C(C)[C@@](C)(O3)N21: 25.9, -3.2
CP(C)CC=N.NC(=S)C1=CC1 → CP(C)C[C@H]1N[C@@H]2CC2=C(N)S1: 7.9, -25.4
C=C1PC1=N.F/N=C1/CC1=S → N=C1PC12CN(F)C1=C(C1)S2: 24.2, -24.2
C/C=N\N=S.c1nnns1 → C[C@H]1N=NSN2N=NS[C@H]12: 33.9, -16.5
C=C(Cl)C(O)Br.C=C=C1CC1=C → C=C1C2=C(CC[C@]1(Cl)[C@H](O)Br)C2: 27.1, -44.7
C/N=N\C#CCl.C=CC(N)NO → CN1C[C@H]([C@@H](N)NO)C(Cl)=C=N1: 30.8, -30.3
O=C/C=N\CO.S=c1cc(Cl)[nH]o1 → O=C[C@H]1SC2=C[C@@](Cl)(NO2)N1CO: 33.4, 25.5
C=C1C=CC=N1.CC(=N)C=C=O → CC(=N)[C@H]1CC2=N[C@@H](C=C2)C1=O: 39.5, 7.5
C=C(Cl)C(O)Br.C=C=C1CC1=C → C=C1C[C@](Cl)([C@H](O)Br)CC2=C1C2: 22.1, -46.7
C=C(O)/N=C/C.FC1=CSCN1 → C[C@H]1N=C(O)C[C@]2(F)NCS[C@H]12: 15.7, -60.4
C=C(C)/C=C/Br.NCOC=O → CC1=C[C@H](Br)O[C@H](OCN)C1: 37.4, -14.8
CC=C=C=NC.S=C=NCBr → CC1C#CN(C)/C(=N\CBr)S1: 35.7, 16.5